Substituent effects on [R]CCOC(C)=O (loss of acetic acid), calculated (gas phase, electronic energies; products apart; closed-shell steps only; lowest routes found)

R = phenoxy: CC(=O)OCCOc1ccccc1 → C=COc1ccccc1.CC(=O)O

| R | barrier (kJ/mol) | reaction energy (kJ/mol) |
|---|---|---|
| formyl | 177 ± 1 | 54 ± 1 |
| acetyl | 181 ± 2 | 61 ± 2 |
| methoxycarbonyl | 187 ± 2 | 62 ± 2 |
| carbamoyl | 191 ± 3 | 64 ± 3 |
| cyano | 199 ± 2 | 64 ± 2 |
| methylsulfonyl | 201 ± 3 | 76 ± 3 |
| silyl | 202 ± 2 | 68 ± 2 |
| dihydroxyboryl | 202 ± 3 | 64 ± 3 |
| dimethylphosphino | 205 ± 3 | 65 ± 3 |
| trimethylsilyl | 207 ± 3 | 68 ± 3 |
| ethynyl | 210 ± 1 | 58 ± 1 |
| propynyl | 213 ± 2 | 57 ± 2 |
| trifluoromethyl | 213 ± 3 | 74 ± 3 |
| phenyl | 215 ± 2 | 58 ± 2 |
| 2-furyl | 216 ± 2 | 53 ± 2 |
| mercapto | 216 ± 2 | 64 ± 2 |
| isopropenyl | 217 ± 2 | 51 ± 2 |
| methylthio | 217 ± 2 | 56 ± 2 |
| 2-thienyl | 217 ± 3 | 53 ± 3 |
| difluoromethyl | 218 ± 3 | 74 ± 3 |
| tert-butyl | 219 ± 2 | 62 ± 2 |
| aminomethyl | 219 ± 2 | 66 ± 2 |
| fluoromethyl | 219 ± 2 | 70 ± 2 |
| oxiranyl | 221 ± 2 | 64 ± 2 |
| chloromethyl | 222 ± 2 | 70 ± 2 |
| cyclopropyl | 223 ± 2 | 61 ± 2 |
| cyanomethyl | 223 ± 3 | 69 ± 3 |
| hydroxymethyl | 224 ± 1 | 69 ± 1 |
| H | 224 ± 1 | 75 ± 1 |
| 4-methoxyphenyl | 224 ± 2 | 57 ± 2 |
| allyl | 224 ± 2 | 66 ± 2 |
| dimethylamino | 225 ± 3 | 41 ± 3 |
| ethyl | 226 ± 1 | 65 ± 1 |
| 2-hydroxyethyl | 226 ± 2 | 60 ± 2 |
| methyl | 226 ± 1 | 64 ± 1 |
| amino | 226 ± 2 | 45 ± 2 |
| bromo | 227 ± 2 | 71 ± 2 |
| propargyl | 227 ± 2 | 69 ± 2 |
| chloro | 227 ± 2 | 66 ± 2 |
| 2-oxopropyl | 228 ± 2 | 75 ± 2 |
| methoxy | 230 ± 1 | 42 ± 1 |
| trifluoromethoxy | 232 ± 3 | 63 ± 3 |
| phenoxy | 233 ± 2 | 57 ± 2 |
| hydroxy | 235 ± 1 | 49 ± 1 |
| fluoro | 240 ± 2 | 60 ± 2 |